Calculated start, saddle point and product (electronic energies, gas phase; ±0.6 kcal/mol)

OC1=CCN1C(=S)Cl → O=C=CC/N=C(/S)Cl

Reactant (Å):
O -0.15 -1.95 -0.89
C 0.02 -0.65 -0.81
C 0.23 0.41 -1.61
C 0.23 1.34 -0.41
N -0.01 0.11 0.39
C -0.19 -0.21 1.65
S -0.45 -1.74 2.21
Cl -0.13 1.18 2.70
H -0.29 -2.28 0.02
H 0.36 0.56 -2.67
H -0.59 2.05 -0.32
H 1.18 1.82 -0.14

Transition state (Å), 15.8 kcal/mol above it:
O -1.47 0.72 1.64
C -0.62 0.94 0.81
C 0.22 1.76 0.12
C 0.89 0.73 -0.76
N 0.06 -0.30 -0.11
C -0.08 -1.55 -0.21
S -1.21 -2.42 0.78
Cl 0.84 -2.48 -1.33
H -1.62 -1.29 1.41
H 0.34 2.83 0.19
H 0.69 0.78 -1.83
H 1.95 0.54 -0.60

Product (Å), at -2.1 kcal/mol:
O -1.45 2.00 1.87
C -0.65 1.92 1.03
C 0.26 1.86 0.09
C 0.63 0.55 -0.54
N -0.16 -0.51 0.07
C -0.04 -1.70 -0.29
S -0.94 -3.04 0.38
Cl 1.07 -2.25 -1.53
H -1.62 -2.26 1.23
H 0.72 2.79 -0.22
H 0.45 0.56 -1.62
H 1.70 0.34 -0.40

Changing bonds at start, saddle and product (Å; atoms numbered as listed): O1-H9 0.98, 2.03, 4.32; C2-N5 1.42, 1.68, 2.66; S7-H9 2.27, 1.36, 1.34